[R]C1CO1 with hydroxyborane: computed barriers against R (gas phase, no zero-point energy; relative to separate molecules; lowest routes found; from a machine-learned potential, ±2 kJ/mol)

R = trifluoromethoxy: BO.FC(F)(F)OC1CO1 → BOCC(O)OC(F)(F)F

R,barrier / kJ/mol,reaction energy / kJ/mol
methylsulfonyl,198,-126
trifluoromethoxy,203,-126
chloromethyl,209,-117
difluoromethyl,211,-115
methyl,215,-115
ethyl,216,-111